Loss of hydrogen chloride, calculated (electronic energies, gas phase; products apart; closed-shell steps only; machine-learned potential)

barrier, reaction energy in kJ/mol
CC/C(C)=C(\S)OCl>>C=C(CC)C(=O)S.Cl  34 ± 9  -181 ± 2
N/C=C1/CC(=O)CC1Cl>>Cl.N=CC1=CCC(=O)C1  63 ± 3  54 ± 3
OC[C@]1(O)N[C@H]1Cl>>Cl.N=CC(=O)CO  137 ± 2  -28 ± 2
CC[SiH2]C(O)Cl>>CC[SiH2]C=O.Cl  159 ± 2  63 ± 2
O[C@]1(Cl)CN=C2O[C@H]21>>Cl.O=C1CN=C2OC12  167 ± 2  45 ± 2
CC1(Cl)CCCC1=O>>C=C1CCCC1=O.Cl  223 ± 2  81 ± 2
C[C@@H]([C@@H](C)Cl)[C@H](C)O>>C=C[C@H](C)[C@H](C)O.Cl  235 ± 2  91 ± 2
CO[C@H](C(C)C)[C@@H](C)Cl>>C/C=C(/OC)C(C)C.Cl  238 ± 3  62 ± 3
C=C1CC(F)(Cl)C1>>C=C1C=C(F)C1.Cl  250 ± 2  90 ± 2
C/N=C1\[C@H](Cl)C[C@]1(C)CO>>C/N=C1\C=CC1(C)CO.Cl  265 ± 3  87 ± 3